Calculated reactions, lowest barriers found (gas phase, electronic energies; products apart; from a machine-learned potential, ±0.02 eV)

# C=C=C(C)CC(C)N

| product | barrier (eV) | reaction energy (eV) |
|---|---|---|
| C=C1[NH2+]C(C)C[C-]1C | 1.42 | 1.21 |
| C=CC(=C)C.CC=N | 2.21 | 0.22 |
| C=C[C@@]1(C)C[C@@]1(C)N | 2.21 | -0.20 |